Ring closure (ring of 4): 10 computed examples (electronic energies, gas phase; closed-shell steps only; machine-learned potential)

barrier, reaction energy in kcal/mol
CC1O/C1=N/C(=C=C=O)CP>>C[C@H]1O[C@]12N=C(CP)C2=C=O  20 ± 1  -4 ± 1
O=CC(=C=S)CCl>>S=C1OC=C1CCl  26 ± 1  21 ± 1
C=C1OCCC(C=N)C1=S>>N=CC1CCOC2=C1SC2  33 ± 2  3 ± 1
C=C(C#CC(C)Cl)N=O>>CC(Cl)C#CC1=NOC1  36 ± 1  -1 ± 1
CCC(/C(C)=C/CP)=C(/C)O>>CCC1=C(C)[C@H](CP)[C@@]1(C)O  37 ± 1  5 ± 1
C=C(C=[N+](C)C)[N+](=O)[O-]>>CN(C)/C=C1/CO[N+]1=O  38 ± 1  9 ± 1
C=C(N)C(=C)CF>>NC1=C(CF)CC1  42 ± 1  6 ± 1
C=C1NC(C)COC1=C>>CC1COC2=C(CC2)N1  43 ± 1  11 ± 1
CCSC(/C=C\Br)=C(\C)F>>CCSC1=C[C@H](Br)[C@@]1(C)F  49 ± 1  -1 ± 1
C/C=C(/C=O)NS>>CC1OC=C1NS  58 ± 1  32 ± 1